Loss of ethane, calculated barrier (electronic energies, gas phase; closed-shell steps only)

barrier in kcal/mol
- CCC(C)(C=O)CCl → CC.CC(=C=O)CCl: 81.1 ± 0.6
- CCC/C(C)=C(\C)CNS → C=C(C)C(=C)CNS.CC: 78.0 ± 2.1
- CC[C@H](O)C(=S)C[C@@H](N)OC → CC.COC(N)CC(=S)C=O: 95.5 ± 0.8
- C#CC(N)(CC)CCC → C#CC(=N)CCC.CC: 102.2 ± 0.6
- CCC(N)(F)C(C)(C)Cl → CC.CC(C)(Cl)C(=N)F: 104.2 ± 0.6